Lowest calculated barriers found (gas phase, no zero-point energy; products apart; ±3 kJ/mol)

From C=C(C)/C=C/OCNC(C)=O
1. C=C(C)CC=O.C=NC(C)=O; barrier 198 kJ/mol, ΔE = +92 kJ/mol
2. C=C(C)/C=C/OCN.C=C=O; barrier 325 kJ/mol, ΔE = +159 kJ/mol